Isomers by computed energy, kcal/mol (gas phase, electronic energies; best shapes found; ±0.6 kcal/mol)

| isomer | energy |
|---|---|
| O=C1CC(F)(C(=O)Cl)O1 | 0.0 |
| O=C[C@H]1O[C@@]1(F)C(=O)Cl | 31.7 |
| O=C(Cl)C1(F)CO[C]O1 | 38.8 |
| O=C(Cl)[C@@]1(F)O[C@H]2O[C@H]21 | 51.1 |

| isomer | energy |
|---|---|
| C=C[C@@]12CCC[C@]1(C)S2 | 0.0 |
| C=C1CCC/C(=C/C)S1 | 3.2 |
| C=C1CCC[C@@]12S[C@H]2C | 4.6 |
| C#CCCC/C(S)=C/C | 35.9 |
| C=C(S)CCC=C=CC | 37.5 |

| isomer | energy |
|---|---|
| C[C@@H](NN)[C@H]1NP1C | 0.0 |
| C=P[C@H](N)[C@@H](C)NN | 6.4 |
| C[P-]/[NH+]=C/C(C)NN | 12.0 |

| isomer | energy |
|---|---|
| C=C1S[C@@]2(C)NC[C@@H]1O2 | 0.0 |
| C=C1NCC(O)C(=C)S1 | 8.2 |
| C=NC(=C)S/C(C)=C\O | 20.0 |
| C=CSC(=C)NCC=O | 21.3 |
| C#CC(O)CNC(C)=S | 23.2 |
| C=NC(=C)S/C(C)=C/O | 23.4 |

| isomer | energy |
|---|---|
| C/C=C(CC)\C(Cl)=C\Cl | 0.0 |
| CCC1=C(Cl)[C@@H](Cl)[C@H]1C | 0.7 |
| CCC1=C(Cl)[C@H]1[C@H](C)Cl | 26.6 |

| isomer | energy |
|---|---|
| CC[C@@]1(C)C[C@@H](OC)O[SiH2]1 | 0.0 |
| CCC(C)(CC=O)[SiH2]OC | 7.2 |
| CCC(C)([SiH3])CC(=O)OC | 17.9 |
| CCC(C)([SiH3])/C=C(\O)OC | 44.2 |